Calculated reaction path (gas phase, no zero-point energy; machine-learned potential, ±0.6 kcal/mol)

O=C=C1OC(O)(S)C1=O → O=C=C(O)C(=O)C(=O)S

Start (Å)
O -3.562 -0.222 0.455
C -2.414 -0.239 0.300
C -1.115 -0.201 0.065
O -0.109 -1.069 0.523
C 0.942 -0.215 -0.060
O 1.751 -0.884 -0.927
S 2.021 0.521 1.160
C -0.194 0.704 -0.629
O -0.234 1.670 -1.324
H 1.207 -1.305 -1.600
H 1.017 1.066 1.858

Saddle point (Å), 22.4 kcal/mol above the start
O -3.574 -0.413 -0.334
C -2.429 -0.448 -0.168
C -1.102 -0.476 0.030
O -0.351 -1.494 0.485
C 1.147 -0.003 -0.009
O 1.630 -0.922 -0.797
S 2.295 0.834 0.921
C -0.262 0.651 -0.227
O -0.370 1.827 -0.480
H 0.872 -1.571 -0.811
H 1.455 1.840 1.209

Product (Å), -28.4 kcal/mol from the start
O -3.396 0.075 -0.345
C -2.305 -0.276 -0.259
C -1.019 -0.663 -0.154
O -0.725 -1.999 -0.242
C 1.388 0.071 0.117
O 1.763 -1.080 0.016
S 2.476 1.413 0.349
C -0.108 0.437 0.038
O -0.471 1.604 0.125
H 0.243 -2.055 -0.195
H 1.464 2.298 0.373

Changing bonds at start, saddle and product (Å; atoms numbered as listed): O4–C5 1.47, 2.17, 2.98; O6–H10 0.96, 1.00, 1.82; O4–H10 2.51, 1.78, 0.97